Calculated start, saddle point and product (gas phase, no zero-point energy; machine-learned potential, ±1.3 kcal/mol)

CCC(O)N1N=C=CSNS1 → CCC(O)N=[N+]=C=CSN[S-] (ring opening)

Start (Å)
C -1.91 1.84 0.17
C -1.15 1.40 -1.08
C -0.72 -0.05 -1.15
O -1.83 -0.87 -0.89
N 0.44 -0.36 -0.29
N 0.98 -1.66 -0.78
C 2.12 -1.80 -0.34
C 3.14 -1.86 0.49
S 2.54 -1.87 2.16
N 1.44 -0.57 2.18
S -0.02 -0.64 1.37
H -1.28 1.87 1.04
H -2.74 1.15 0.37
H -2.33 2.83 0.01
H -0.26 2.02 -1.22
H -1.79 1.55 -1.95
H -0.33 -0.24 -2.16
H -1.56 -1.78 -1.07
H 4.17 -1.70 0.24
H 1.88 0.34 2.19

Saddle point (Å), 35.0 kcal/mol above the start
C -1.98 1.60 -0.17
C -1.37 1.26 -1.53
C -0.66 -0.08 -1.57
O -1.52 -1.08 -1.12
N 0.62 -0.02 -0.86
N 1.10 -1.30 -0.78
C 2.03 -1.50 0.02
C 2.91 -1.74 0.96
S 2.29 -1.95 2.59
N 1.58 -0.42 2.87
S 0.18 0.08 2.18
H -1.20 1.72 0.59
H -2.66 0.81 0.15
H -2.53 2.53 -0.23
H -0.65 2.02 -1.82
H -2.15 1.24 -2.29
H -0.35 -0.28 -2.61
H -1.04 -1.91 -1.12
H 3.98 -1.67 0.77
H 2.20 0.28 3.27

Product (Å), 27.9 kcal/mol from the start
C -1.61 1.56 -0.37
C -1.42 1.07 -1.80
C -0.50 -0.13 -1.89
O -1.04 -1.17 -1.13
N 0.86 0.30 -1.46
N 1.30 -0.31 -0.47
C 1.82 -0.86 0.44
C 2.51 -1.62 1.34
S 1.59 -2.27 2.66
N 1.10 -0.74 3.30
S 0.01 0.19 2.49
H -0.66 1.87 0.06
H -2.03 0.78 0.26
H -2.28 2.42 -0.35
H -1.00 1.86 -2.42
H -2.38 0.78 -2.24
H -0.37 -0.43 -2.93
H -0.58 -1.98 -1.32
H 3.58 -1.51 1.41
H 1.88 -0.23 3.72

Changing bonds at start, saddle and product (Å; atoms numbered as listed): N5-S11 1.74, 3.07, 4.04


C=C/C=C\O.C[S-] → [CH2-]/C=C\C(O)SC (addition)

Start (Å)
C -0.18 -0.80 0.04
C -0.63 0.08 -0.86
O -1.91 0.55 -0.96
C -0.98 -1.40 1.10
C -2.28 -1.76 1.04
H 0.89 -0.97 0.00
H 0.06 0.52 -1.57
H -2.40 0.20 -0.21
H -0.47 -1.57 2.04
H -2.84 -1.71 0.12
H -2.78 -2.17 1.90
C 2.60 1.72 -0.35
S 2.84 0.35 -1.54
H 1.74 1.53 0.30
H 3.47 1.85 0.29
H 2.41 2.67 -0.86

Saddle point (Å), 12.2 kcal/mol above the start
C 0.24 -1.26 -0.02
C 0.17 -0.71 -1.34
O -1.06 -0.24 -1.78
C -0.65 -1.03 1.05
C -1.89 -0.44 1.16
H 1.17 -1.77 0.21
H 0.64 -1.29 -2.13
H -1.44 0.23 -1.04
H -0.27 -1.42 1.99
H -2.49 -0.09 0.34
H -2.36 -0.40 2.13
C 1.49 1.56 0.11
S 1.53 0.93 -1.58
H 1.20 0.73 0.76
H 2.48 1.92 0.40
H 0.77 2.37 0.22

Product (Å), 8.2 kcal/mol from the start
C 0.35 -1.32 0.05
C 0.25 -0.73 -1.30
O -1.07 -0.43 -1.70
C -0.55 -1.05 1.08
C -1.56 -0.11 1.21
H 1.10 -2.08 0.19
H 0.68 -1.40 -2.05
H -1.61 -0.47 -0.89
H -0.46 -1.73 1.93
H -1.66 0.75 0.56
H -2.18 -0.10 2.10
C 1.23 1.63 -0.02
S 1.36 0.79 -1.61
H 1.19 0.86 0.76
H 2.12 2.25 0.12
H 0.34 2.25 0.04

Bond lengths, start to saddle to product (Å; atoms in order): C2-S13 3.55, 2.14, 1.92